Computed reactions, easiest found (electronic energies, gas phase; reactants and products apart; closed-shell steps only)

From C=Cc1cc(N)no1

| product | barrier (eV) | reaction energy (eV) | kind |
|---|---|---|---|
| NC1=NOC2=CCC21 | 2.79 ± 0.02 | 2.02 ± 0.02 | ring closure (ring of 4) |
| C=Cc1cc(=N)[nH]o1 | 2.79 ± 0.02 | 0.84 ± 0.02 | [1,3] hydrogen shift |
| C=CC1=C=C([NH3+])[N-]O1 | 3.73 ± 0.02 | 3.14 ± 0.02 | [1,3] hydrogen shift |
| C=C=C1C=C(N)[N-][OH+]1 | 4.39 ± 0.03 | 3.88 ± 0.03 | [1,3] hydrogen shift |
| C=C=C=CC(N)N=O | 5.73 ± 0.09 | 3.24 ± 0.02 |  |

---

From COC(=O)c1cc(C(=O)O)on1

| product | barrier (eV) | reaction energy (eV) | kind |
|---|---|---|---|
| O=C(O)C(=O)/C=C1\NCOC1=O | 2.81 ± 0.04 | -1.16 ± 0.04 |  |
| COC(=O)c1ccon1.O=C=O | 3.14 ± 0.04 | -0.32 ± 0.04 | loss of carbon dioxide |
| COC(=O)c1cc(O)on1.[C-]#[O+] | 4.00 ± 0.04 | 0.80 ± 0.04 | loss of carbon monoxide |
| C=O.O=C(O)c1cc([C]O)no1 | 4.64 ± 0.04 | 3.72 ± 0.04 | loss of formaldehyde |

---

From CS[C@@H](Br)[C@H](C)C[C@H](O)F

| product | barrier (eV) | reaction energy (eV) | kind |
|---|---|---|---|
| Br.CS/C=C(/C)CC(O)F | 1.56 ± 0.03 | 0.76 ± 0.03 | loss of hydrogen bromide |
| CS[C@@H](Br)[C@H](C)CC=O.F | 2.08 ± 0.03 | 0.46 ± 0.03 | loss of hydrogen fluoride |
| CS[C@@H](Br)[C@H](C)/C=C\O.F | 2.52 ± 0.03 | 0.87 ± 0.03 | loss of hydrogen fluoride |
| CS[C@@H](Br)[C@H](C)/C=C/F.O | 3.56 ± 0.03 | 1.04 ± 0.03 | loss of water |
| CSC(Br)C(C)C.O=CF | 3.97 ± 0.03 | 0.38 ± 0.03 |  |
| CS[C@@H](Br)[C@H](C)[C@H](O)CF | 4.07 ± 0.03 | 0.50 ± 0.03 |  |

---

From COC(=O)N(OC)/C(C)=N/O

| product | barrier (eV) | reaction energy (eV) | kind |
|---|---|---|---|
| C=O.COC(=O)/N=C(\C)NO | 1.61 ± 0.04 | -1.03 ± 0.03 | loss of formaldehyde |

---

From C[C@@]1(ON)C[C@@H]1P

| product | barrier (eV) | reaction energy (eV) | kind |
|---|---|---|---|
| C[C@@]1(O)C[C@@H]1PN | 2.89 ± 0.09 | -2.17 ± 0.02 |  |
| CC(C)(C=P)ON | 2.89 ± 0.02 | -0.31 ± 0.02 |  |

---

From Sc1cc(C2CC2)no1

| product | barrier (eV) | reaction energy (eV) | kind |
|---|---|---|---|
| S=C1CC(C2CC2)=NO1 | 2.53 ± 0.03 | 0.19 ± 0.03 |  |
| C/C=C/c1cc(S)on1 | 2.78 ± 0.09 | -0.32 ± 0.03 |  |
| C=CCc1cc(S)on1 | 2.80 ± 0.09 | -0.22 ± 0.03 |  |
| C=C(C)c1cc(S)on1 | 3.18 ± 0.09 | -0.35 ± 0.03 |  |
| C=C/C=C1/C=C(S)ON1 | 3.24 ± 0.03 | 0.77 ± 0.03 |  |
| S=c1cc(C2CC2)[nH]o1 | 3.76 ± 0.03 | 0.32 ± 0.03 | [1,5] hydrogen shift |
| SC1=C=C(C2CC2)NO1 | 4.50 ± 0.03 | 2.39 ± 0.03 |  |

---

From Cc1ccc(-c2cc(CO)on2)cc1

| product | barrier (eV) | reaction energy (eV) | kind |
|---|---|---|---|
| C=O.Cc1ccc(-c2ccon2)cc1 | 4.12 ± 0.04 | 0.91 ± 0.04 | loss of formaldehyde |

---

From CNC(O)=C=O.FC1OC=C1Br

| product | barrier (eV) | reaction energy (eV) | kind |
|---|---|---|---|
| C/N=C(/O)C(=O)[C@@H]1O[C@H](F)[C@H]1Br | 0.42 ± 0.04 | -2.76 ± 0.04 | addition |